Isomers by computed energy, kcal/mol (electronic energies, gas phase; best shapes found; machine-learned potential, ±0.6 kcal/mol)

CCCC1(C)N=CCO1 < C=C1OC[C@@H](N)[C@H]1CC < CC[C@@H]1NC=CO[C@H]1C < CC/C=C(\C)OCC=N < CC/C=C(\C)O/C=C/N
0, 6, 7, 21, 24

C=NOCC(=N)CCC < C=NOC/C(N)=C\CC < C=C(N)C(CC)CN=O
0, 3, 6

CC1=NCSS1 < C/C(S)=N/C=S ≈ CC(=S)/N=C\S
0, 16, 16

CC(=O)NC(C)=O < C/C=N\OC(C)=O < C[C@@H]1O[C@]2(C)ON12 < CC1=[N+]([O-])C(C)O1
0, 52, 88, 89

CC#C/N=C(\F)PN < CC#CN/C(F)=P/N < CC#CN=C=[PH](N)F
0, 11, 39

C[C@]12CC[C@H](C[C@@H]1CNN)O2 < CC1=CC[C@@H](O)C[C@@H]1CNN < C=C[C@@H](C)[C@H](CC=O)CNN
0, 5, 21

C=C1OBC1=O < B=C1OCC1=O < C1[O+]=C2[BH-]3OC132
0, 61, 66

C#CN(CCl)COC(C)=O < C#CN1COC(C)(Cl)OC1 < C#CN(CO)COC(=C)Cl < C=[C-][N+]1=COC(C)(Cl)OC1 < ClC12CC[C]N(CO1)CO2
0, 10, 33, 41, 42

C=C[C@@](O)(Cl)[C@@H](O)F < OC/C=C(\Cl)C(O)F < O[C@@H](F)[C@@H](Cl)[C@@H]1CO1 < OCC[C@@]1(Cl)O[C@H]1F < OCC[C@@]1(Cl)O[C@@H]1F
0, 7, 18, 20, 21

CCC1CCCS1 < CC[C@@H]1C[C@H](C)S1 < C=CCC(S)CC
0, 13, 19